Easiest reactions found, calculated (electronic energies, gas phase; from a machine-learned potential, ±3 kJ/mol)

From [BH3-]OC(/C=C\C#N)=[O+]\C
- BO/C(=C\CC#N)OC: barrier 95 kJ/mol, ΔE -105 kJ/mol  ([1,5] hydrogen shift)